Isomers, calculated energies in eV (electronic energies, gas phase; best shapes found; machine-learned potential, ±0.02 eV)

| isomer | energy |
|---|---|
| CC(=O)N/C=C(/C)N | 0.00 |
| C/C(N)=C/N=C(\C)O | 0.41 |
| CC(=N)/C=N\C(C)O | 1.15 |
| C=C(O)/N=C/C(C)N | 1.21 |
| C[C@]1(N)C=N[C@@]1(C)O | 1.36 |

| isomer | energy |
|---|---|
| CBC(CN(C)C)C(=O)O | 0.00 |
| C[BH2-]C(C=[N+](C)C)C(=O)O | 0.54 |
| B[C@@H](C(=O)O)[C@@H](C)N(C)C | 0.60 |